Easiest reactions found, calculated (electronic energies, gas phase; reactants and products apart; closed-shell steps only; ±0.6 kcal/mol)

C1SC2=C1NN2.C=C(O)OCF

| product | barrier (kcal/mol) | reaction energy (kcal/mol) | kind |
|---|---|---|---|
| O=C(C[C@]12NN[C@H]1CS2)OCF | 7.3 | -88.7 | addition |

CC#CC(C)P.OC[C@H]1N[C@@H]1F

| product | barrier (kcal/mol) | reaction energy (kcal/mol) | kind |
|---|---|---|---|
| C/C(=C\[C@@H](C)P)OC[C@H]1N[C@@H]1F | 55.7 | -27.4 | addition |

N[C@H]1CO[C@@H](O)CO1

| product | barrier (kcal/mol) | reaction energy (kcal/mol) | kind |
|---|---|---|---|
| NC(CO)OCC=O | 49.1 | 11.1 |  |
| N=CCOC(O)CO | 59.2 | 11.7 |  |
| N/C=C\OC(O)CO | 66.6 | 14.4 |  |
| NCC(O)OCC=O | 75.3 | 8.7 |  |
| NC1COC=CO1.O | 80.0 | 15.2 | loss of water |
| NC(CO)O/C=C/O | 84.3 | 19.5 |  |
| C=C(N)OCC(O)O | 90.5 | 6.3 |  |
| COC(N)COC=O | 91.2 | 0.3 |  |
| N[C@H]1CO[C@H](CO)O1 | 104.5 | 2.9 |  |